Calculated reactions (electronic energies, gas phase; closed-shell steps only; machine-learned potential)

reactant: C=C(NCC)C(CC)CNC
product: C=C.CCN/C(C)=C/CNC
barrier: 255 ± 3 kJ/mol

reactant: C=C(NCC)C(CC)CNC
product: CC/N=C(/C)C(CC)CNC
barrier: 258 ± 3 kJ/mol

* * *

reactant: NOCNC1=CC=C=C1Cl
product: [NH-]OC/[NH+]=C1\C=CC=C1Cl
barrier: 172 ± 9 kJ/mol

reactant: NOCNC1=CC=C=C1Cl
product: C=NC1=CC=C=C1Cl.NO
barrier: 256 ± 9 kJ/mol

reactant: NOCNC1=CC=C=C1Cl
product: N=C1C=CC(CON)=C1Cl
barrier: 265 ± 9 kJ/mol

reactant: NOCNC1=CC=C=C1Cl
product: NOCNC1=C(Cl)C=C=C1
barrier: 283 ± 9 kJ/mol

reactant: NOCNC1=CC=C=C1Cl
product: NOC/N=C1\C=CC=C1Cl
barrier: 322 ± 9 kJ/mol

* * *

reactant: C/C=C(\N=N\C(C)=N)C(C)=S
product: C=C/C(=N\NC(C)=N)C(C)=S
barrier: 100 ± 3 kJ/mol

reactant: C/C=C(\N=N\C(C)=N)C(C)=S
product: C=C1SC(C)/C1=N/NC(C)=N
barrier: 157 ± 3 kJ/mol

* * *

reactant: CC(=O)/C(S)=C\F
product: CC1(O)S/C1=C/F
barrier: 132 ± 2 kJ/mol

reactant: CC(=O)/C(S)=C\F
product: C/C(O)=C1/SC1F
barrier: 136 ± 9 kJ/mol

reactant: CC(=O)/C(S)=C\F
product: C[C@@]1(O)C(=S)[C@H]1F
barrier: 185 ± 2 kJ/mol

reactant: CC(=O)/C(S)=C\F
product: CC1=C(S)C(F)O1
barrier: 212 ± 2 kJ/mol

reactant: CC(=O)/C(S)=C\F
product: CC(=O)[C@@H]1S[C@@H]1F
barrier: 262 ± 9 kJ/mol

reactant: CC(=O)/C(S)=C\F
product: C=C(O)/C(S)=C\F
barrier: 292 ± 2 kJ/mol